Lowest calculated barriers found (electronic energies, gas phase; products apart; closed-shell steps only)

reaction, barrier, reaction energy (kJ/mol)
O=C1[C@@H](O)[C@@]2(CO2)CN1S >> O=CC1(CN(S)[C]O)CO1  249 ± 3  198 ± 3
O=C1[C@@H](O)[C@@]2(CO2)CN1S >> O=C[C@@H]1CN(S)C(=O)[C@H]1O  261 ± 9  -90 ± 3
CO[C@@H]1COC[C@]1(C)[SiH2]C >> CC1=CCOC1.CO[SiH2]C  157 ± 3  -40 ± 3
CO[C@@H]1COC[C@]1(C)[SiH2]C >> C=C(C)C(CO[SiH2]C)OC  241 ± 3  -70 ± 3
CO[C@@H]1COC[C@]1(C)[SiH2]C >> CO.C[SiH2]C1(C)C=COC1  304 ± 3  59 ± 3
CO[C@@H]1COC[C@]1(C)[SiH2]C >> C=C(OC)C(C)(CO)[SiH2]C  383 ± 3  14 ± 3
CO[C@@H]1COC[C@]1(C)[SiH2]C >> C=[SiH2].CO[C@@H]1COC[C@H]1C  405 ± 3  216 ± 3
CCCC(C(C)C)N(C)C >> CCCC=C(C)C.CNC  295 ± 3  63 ± 3
CCCC(C(C)C)N(C)C >> C=C.CC(C)C(C)N(C)C  390 ± 9  100 ± 3
CCCC(C(C)C)N(C)C >> CC/C=C/N(C)C.CCC  439 ± 3  67 ± 3
C[C@@H]1C[C@@](N)(C#CF)C1=O >> CC(=C=O)CC(N)=C=CF  265 ± 9  -72 ± 3
C[C@@H]1C[C@@](N)(C#CF)C1=O >> CC1=C(O)C(N)(C#CF)C1  330 ± 3  52 ± 3
C[C@@H]1C[C@@](N)(C#CF)C1=O >> CC(C)C(=O)C(=N)C#CF  385 ± 3  -32 ± 3
OCNCPS >> OC[NH2+]C[P-]S  174 ± 2  132 ± 2
OCNCPS >> C=O.NCPS  182 ± 2  69 ± 2
OCNCPS >> C1NCPO1.S  192 ± 2  25 ± 2
OCNCPS >> SP1CNCO1.[H][H]  250 ± 2  -2 ± 2
OCNCPS >> C=NCPS.O  255 ± 2  44 ± 2
OCNCPS >> O=CNCPS.[H][H]  335 ± 2  31 ± 2
C=C1C[C@@H](N)O[C@]1(N)CC >> C=C(CC(N)O)C(=N)CC  213 ± 3  30 ± 3
BCC/C=N/C >> C[NH+]1[BH-]2CCC21  279 ± 9  -29 ± 2
BCC/C=N/C >> BC/C=C/NC  283 ± 2  13 ± 2
C/N=C(/CN)C1=CC1 >> C=NC(CN)=C1CC1  152 ± 2  -47 ± 2
C/N=C(/CN)C1=CC1 >> C=NC(=C=CC)CN  178 ± 3  -64 ± 2
C/N=C(/CN)C1=CC1 >> CNC1(C2=CC2)CN1  234 ± 9  77 ± 2
C=C(Cl)C(O)C(C)(C)C >> C/C(Cl)=C/O.C=C(C)C  234 ± 3  71 ± 3
C=C(Cl)C(O)C(C)(C)C >> C#CC(O)C(C)(C)C.Cl  276 ± 3  129 ± 3
C=C(Cl)C(O)C(C)(C)C >> CC(C)(C)[C@@H]1O[C@@]1(C)Cl  284 ± 3  31 ± 3
C=C(Cl)C(O)C(C)(C)C >> C=C=C(O)C(C)(C)C.Cl  290 ± 3  114 ± 3
C=C(Cl)C(O)C(C)(C)C >> C=CCl.CC(C)(C)C=O  371 ± 3  62 ± 3
C=C(Cl)C(O)C(C)(C)C >> C=C(Cl)C=O.CC(C)C  375 ± 3  61 ± 3
COC(=C=NCO)C(C)Br >> C=O.CO[C@@H](C#N)[C@@H](C)Br  103 ± 3  -36 ± 3
COC(=C=NCO)C(C)Br >> C=O.CO[C@@H](C#N)[C@H](C)Br  109 ± 3  -38 ± 3
COC(=C=NCO)C(C)Br >> CO[C@@](C#N)(CO)[C@@H](C)Br  188 ± 9  -114 ± 3
COC(=C=NCO)C(C)Br >> C=O.COC(=C=N)C(C)Br  216 ± 3  76 ± 3
C#CN1C/C1=C1\OC1=C >> C#CN1C(=C)C12OC2=C  98 ± 9  -27 ± 3
C#CN1C/C1=C1\OC1=C >> C#C[N+]1=C(C([O-])=C=C)C1  124 ± 9  59 ± 9
C#CN1C/C1=C1\OC1=C >> C=C1C=C=NCC#CO1  182 ± 3  -159 ± 3
C#CN1C/C1=C1\OC1=C >> [C-]1=CCC2=C(O2)C2=[N+]1C2  189 ± 3  171 ± 9
C=C(CSC)N=O >> CSCC1=NOC1  148 ± 9  -11 ± 9
C=C(CSC)N=O >> C=[S+]C/C(C)=N/[O-]  158 ± 2  126 ± 9
C=C(CSC)N=O >> C=[S+]C/C(C)=N\[O-]  160 ± 9  120 ± 9
C=C(CSC)N=O >> O=NC1CCSC1  353 ± 9  -68 ± 9